Lowest calculated barriers found (gas phase, no zero-point energy; relative to separate molecules; products apart, ions in contact; closed-shell steps only)

reaction, barrier, reaction energy (kcal/mol)
C#CP1CC1=C.CCOC(=N)N -> C#CP1CC1(C)/N=C(/N)OCC | 53.1 ± 0.8 | -26.0 ± 0.8
C#CP1CC1=C.CCOC(=N)N -> C#CP1CC1=C.CCO.N=C=N | 78.3 ± 0.8 | +25.9 ± 0.8
C/C=C(\C)C(CS)N=O -> C/C=C(\C)C1CS[NH+]1[O-] | 27.9 ± 2.1 | +14.7 ± 0.6
C/C=C(\C)C(CS)N=O -> C/C=C(C)/C=N\[O-].C=[SH+] | 56.5 ± 2.1 | +49.2 ± 2.1
C/C=C(\C)C(CS)N=O -> C/C=C(C)/C(CS)=N/O | 63.9 ± 0.6 | -20.7 ± 0.6
C/C=C(\C)C(CS)N=O -> C/C=C(C)/C(CS)=N\O | 66.4 ± 0.6 | -16.6 ± 0.6
CSCO[O-] -> C1OO1.C[S-] | 17.9 ± 0.4 | +4.5 ± 0.3
CSCO[O-] -> CSC=O.[OH-] | 26.1 ± 0.4 | -58.6 ± 0.4
CSCO[O-] -> COOC[S-] | 45.5 ± 0.4 | -11.7 ± 0.4
FC(F)C1C=CCOO1 -> O=C/C=C\C(O)C(F)F | 44.3 ± 2.1 | -54.8 ± 0.7
FC(F)C1C=CCOO1 -> O=C(C/C=C\O)C(F)F | 55.1 ± 0.7 | -57.2 ± 0.6
FC(F)C1C=CCOO1 -> O=CC/C=C(\O)C(F)F | 56.6 ± 0.6 | -57.4 ± 0.6
FC(F)C1C=CCOO1 -> F.F/C=C1\C=CCOO1 | 70.3 ± 0.6 | +18.5 ± 0.6
FC(F)C1C=CCOO1 -> OC1C=CCOC1(F)F | 79.8 ± 2.1 | -67.2 ± 0.6